Loss of formic acid, calculated (gas phase, no zero-point energy; closed-shell steps only)

(barrier; kcal/mol)
C[C@H](O)[C@@H]1CN1C(O)O>>C[C@H](O)[C@@H]1CN1.O=CO  41.6 ± 0.6
CC1(OC=O)COS1>>C[C-]1C2O[S+]12.O=CO  44.9 ± 0.6
CC1(OC=O)COS1>>C=C1COS1.O=CO  46.6 ± 0.6
C=C(O)C(C)(OC)OCO>>CO/C(C)=C(\C)O.O=CO  48.0 ± 0.4
COC(C)(CCC=O)C(=O)O>>CO/C(C)=C\CC=O.O=CO  103.8 ± 2.1